Calculated reaction path (gas phase, electronic energies; ±0.6 kcal/mol)

C/N=C1/[C@@H](N)C[C@H]1F → CN[C@]12N[C@H]1C[C@H]2F

17
reactant, positions in Å
C -2.4 0.9 0.0
N -1.2 0.4 -0.7
C -0.3 -0.2 -0.1
C 1.0 -0.6 -0.6
N 1.6 0.1 -1.7
C 1.6 -0.4 0.8
C 0.1 -0.5 1.3
F -0.3 0.5 2.3
H -2.4 0.6 1.1
H -3.3 0.7 -0.5
H -2.3 2.0 0.0
H 1.0 -1.7 -0.8
H 2.0 -0.5 -2.4
H 0.8 0.7 -2.2
H 2.3 -1.1 1.2
H 1.9 0.6 0.9
H -0.2 -1.4 1.7

17
transition state, 59.2 kcal/mol above the reactant
C -2.2 1.1 -0.3
N -1.1 0.3 -0.8
C -0.2 -0.3 -0.1
C 1.1 -0.8 -0.6
N 1.4 0.3 -1.6
C 1.6 -0.6 0.9
C 0.1 -0.5 1.3
F -0.3 0.4 2.2
H -2.3 0.9 0.8
H -3.1 0.9 -0.8
H -1.9 2.1 -0.4
H 1.2 -1.8 -0.9
H 2.4 0.3 -1.7
H -0.8 0.4 -1.8
H 2.2 -1.4 1.4
H 2.1 0.3 1.0
H -0.2 -1.5 1.6

17
product, 14.6 kcal/mol relative to the reactant
C -2.2 0.9 -0.5
N -1.3 -0.3 -0.7
C -0.0 -0.1 -0.2
C 1.3 -0.7 -0.6
N 1.0 0.7 -0.9
C 1.7 -0.9 0.8
C 0.3 -0.3 1.2
F 0.3 0.8 2.0
H -2.3 1.1 0.5
H -3.1 0.7 -0.9
H -1.7 1.8 -1.0
H 1.5 -1.3 -1.5
H 1.4 1.3 -0.2
H -1.3 -0.5 -1.7
H 1.9 -1.9 1.1
H 2.6 -0.2 1.1
H -0.3 -1.1 1.7

Changing bonds at start, saddle and product (Å; atoms numbered as listed): N5-H14 1.01, 2.19, 2.68; N2-H14 2.52, 1.03, 1.01; C3-N5 2.51, 2.24, 1.46